Easiest reactions found, calculated (gas phase, electronic energies; relative to separate molecules; products in contact; ±0.8 kcal/mol)

# C1CC1C1CO1.CO/N=C(\C)Cl

| product | barrier (kcal/mol) | reaction energy (kcal/mol) |
|---|---|---|
| CO/N=C(\C)[O+]1CC1C1CC1.[Cl-] | 45 | 29 |